Calculated reactions, lowest barriers found (gas phase, no zero-point energy; reactants and products apart; closed-shell steps only; machine-learned potential)

product, reaction energy, barrier (kcal/mol)

**CNCN(C)SNC**
C=NC.CNSNC	17 ± 1	65 ± 1

**Br.C=C=CC(=O)OC**
C=C=CC(O)(Br)OC	6 ± 1	17 ± 1
COC(=O)/C=C/CBr	-32 ± 1	29 ± 2
COC(=O)/C=C\CBr	-31 ± 1	29 ± 2
C=C(Br)CC(=O)OC	-29 ± 1	37 ± 1
COC(=O)/C=C(/C)Br	-31 ± 1	49 ± 2

**C#CC1(C=C=O)CCC1=O**
O=C1C=C2CCC(=O)C2=C1	-52 ± 1	46 ± 2
O=C=CC1=C=CC(=O)CC1	-7 ± 1	47 ± 1
C#CC(=C)C=C=O.C=C=O	18 ± 1	53 ± 1
C#CC12CC=C1OC(=O)C2	0 ± 1	63 ± 1
C#C[C@]1(C=C=O)C[C@@H]1C=O	6 ± 1	78 ± 1

**N#CC(O)Cc1ccco1**
O=CCc1ccco1.[C-]#[NH+]	34 ± 1	64 ± 1
C=C1OC=CC1N=C=CO	54 ± 1	65 ± 1
N#C[C@H]1C[C@@]2(CC=CO2)O1	20 ± 1	66 ± 1
N#C[C@H]1C[C@@H]2OC=C[C@@H]2O1	7 ± 1	73 ± 1
N#C[C@H]1C[C@H]2OC=C[C@@H]2O1	32 ± 1	77 ± 1
N#C[C@]1(O)C[C@]12C=CCO2	30 ± 1	78 ± 1
C#N.O/C=C\c1ccco1	19 ± 1	85 ± 2
Cc1ccco1.N#CC=O	22 ± 1	96 ± 1
N=C1c2ccoc2CC1O	0 ± 1	101 ± 1

**BC.C=C=CC(F)(F)F**
CB/C(C)=C/C(F)(F)F	-49 ± 1	-3 ± 1
CBC/C=C\C(F)(F)F	-46 ± 1	-2 ± 1
BC(C(=C)C)C(F)(F)F	-41 ± 1	12 ± 1
C=C=C(BC)C(F)(F)F.[H][H]	-7 ± 1	18 ± 1

**C=C=CBr.O=COO**
C=C1OC1Br.O=CO	-54 ± 1	19 ± 1
Br/C=C1\CO1.O=CO	-52 ± 1	20 ± 1
Br/C=C1/CO1.O=CO	-53 ± 1	22 ± 1
C#C[C@H](Br)[C@H](O)OO	-3 ± 1	39 ± 1

**CON1C[C@]2(F)S[C@H]12**
C=[N+](/C=C(/F)[S-])OC	-4 ± 1	36 ± 1
CON1C=C(F)C1S	2 ± 1	63 ± 1
CO.F[C@]12C=N[C@H]1S2	-2 ± 1	71 ± 1

**COCCCO**
C=CCO.CO	18 ± 1	71 ± 1
C=CCOC.O	13 ± 1	71 ± 1
C=O.CCCO	9 ± 1	90 ± 2
C=COC.CO	22 ± 1	91 ± 2
COCCC=O.[H][H]	25 ± 1	92 ± 1
C=O.CCOC	19 ± 1	93 ± 1
C1CCOC1.O	-6 ± 1	99 ± 2
COC/C=C\O.[H][H]	30 ± 1	113 ± 1